Easiest reactions found, calculated (gas phase, no zero-point energy; products apart; closed-shell steps only; machine-learned potential)

Reactions of C[C@@H]1CN[C@H](O)CO1

| product | barrier (kJ/mol) | reaction energy (kJ/mol) | kind |
|---|---|---|---|
| CC(CN)OCC=O | 188 ± 2 | 61 ± 2 |  |
| CC1CN=CCO1.O | 229 ± 2 | 57 ± 2 | loss of water |
| C=CCNC(O)CO | 302 ± 2 | 68 ± 2 |  |
| C/C=C/NC(O)CO | 363 ± 2 | 43 ± 2 |  |
| COC(C)CNC=O | 366 ± 2 | -11 ± 2 |  |
| CC(=O)CNC(C)O | 399 ± 9 | -14 ± 2 |  |

---

Reactions of CC(N)(S)OCF

| product | barrier (kJ/mol) | reaction energy (kJ/mol) | kind |
|---|---|---|---|
| CC(N)=S.OCF | 139 ± 2 | 15 ± 2 |  |
| CC([NH3+])([S-])OCF | 144 ± 2 | 77 ± 2 | [1,3] hydrogen shift |

---

Reactions of C=NC(O)(BC)CC

| product | barrier (kJ/mol) | reaction energy (kJ/mol) | kind |
|---|---|---|---|
| C=NC(=O)BC.CC | 379 ± 3 | 65 ± 2 | loss of ethane |

---

Reactions of CC(C)C(C)(N)Cl

| product | barrier (kJ/mol) | reaction energy (kJ/mol) | kind |
|---|---|---|---|
| CC(=N)C(C)C.Cl | 87 ± 2 | 71 ± 2 | loss of hydrogen chloride |
| CC(C)=C(C)N.Cl | 322 ± 2 | 86 ± 2 | loss of hydrogen chloride |
| C.CC(C)C(=N)Cl | 380 ± 9 | 66 ± 2 | loss of methane |
| CC(=N)Cl.CCC | 458 ± 2 | 80 ± 2 |  |